Loss of acetylene, calculated (gas phase, electronic energies; products apart; closed-shell steps only; ±0.6 kcal/mol)

(barrier, reaction energy; kcal/mol)
C#CC1(F)C=CSC1>>C#C.Fc1ccsc1  88.3  8.2
C#CC(C=C)N/C=C\OC>>C#C.C=C=CN/C=C\OC  68.4  35.2
C=C[C@](O)(C#N)[C@H](F)[C@@H](O)Br>>C#C.N=C=C(O)[C@H](F)[C@@H](O)Br  84.7  66.9
C=CC(Cl)/C(C)=C\C>>C#C.CC/C(C)=C/Cl  71.1  38.0
C#CC(CC)NC(C)C>>C#C.CC/C=N\C(C)C  68.7  22.4
C#CC(C=C)N/C=C\OC>>C#C.C=C/C=N/C=C\OC  68.9  14.0
C=CC(C=C)N/C=C/Br>>C#C.C/C=C/N/C=C/Br  69.4  33.5
C=COC(=C=C=N)CCN>>C#C.N=C=CC(=O)CCN  53.7  7.0
C#CC(CC)NC(C)C>>C#C.CC/C=N/C(C)C  65.9  18.3
C=CNC(C#CC)C=C>>C#C.C=CNC=C=CC  70.0  38.2
C=CC(C)(C=S)CO>>C#C.C/C(=C\S)CO  62.6  39.0
C#CC(Br)(COC)CC(C)C>>C#C.COC/C(Br)=C\C(C)C  107.2  26.1